Calculated reaction energies (gas phase, electronic energies; reactants and products apart; closed-shell steps only; from a machine-learned potential)

Reactant: CCC1=NC(C)=CC1C(C)=O
Product: CCC1N=C(C)C=C1C(C)=O
Reaction energy: -0.09 ± 0.03 eV

Reactant: CCC1=NC(C)=CC1C(C)=O
Product: CCC1=CC(C(C)=O)C(C)=N1
Reaction energy: 0.05 ± 0.03 eV

Reactant: CCC1=NC(C)=CC1C(C)=O
Product: CCC1(C(C)=O)C=CC(C)=N1
Reaction energy: -0.05 ± 0.03 eV

Reactant: CCC1=NC(C)=CC1C(C)=O
Product: CC[C@]12N=C(C)[C@@H]3[C@H]1[C@]3(C)O2
Reaction energy: 1.48 ± 0.03 eV

Reactant: CCC1=NC(C)=CC1C(C)=O
Product: CC[C@]12CC(=O)[C@H]1CC(C)=N2
Reaction energy: 0.14 ± 0.03 eV

Reactant: CCC1=NC(C)=CC1C(C)=O
Product: CC(=O)C1CC(C)=NC12CC2
Reaction energy: 0.44 ± 0.03 eV

Reactant: C/C=C(\C)C1=C(O)C1
Product: C=C([C]O)/C(C)=C/C
Reaction energy: 0.61 ± 0.01 eV

Reactant: C/C=C(\C)C1=C(O)C1
Product: C/C=C(\C)C(C)=C=O
Reaction energy: -1.70 ± 0.01 eV

Reactant: C/C=C(\C)C1=C(O)C1
Product: C=C(C=O)/C(C)=C/C
Reaction energy: -1.67 ± 0.01 eV

Reactant: CN[C@H]1C[C@@H](S)C[Si@@H]1C
Product: C[NH2+][C@H]1C[C@@H](S)C[Si-]1C
Reaction energy: 1.95 ± 0.03 eV

Reactant: CN[C@H]1C[C@@H](S)C[Si@@H]1C
Product: CN[C@H]1CC=C[Si@@H]1C.S
Reaction energy: 0.85 ± 0.03 eV

Reactant: CN[C@H]1C[C@@H](S)C[Si@@H]1C
Product: CN[C@H]1C[C@H](C)S[Si@@H]1C
Reaction energy: -0.89 ± 0.03 eV

Reactant: CN[C@H]1C[C@@H](S)C[Si@@H]1C
Product: CN.C[Si@@H]1C=C[C@@H](S)C1
Reaction energy: 0.57 ± 0.03 eV

Reactant: CN[C@H]1C[C@@H](S)C[Si@@H]1C
Product: CN[C@H]1C=CC[Si@@H]1C.S
Reaction energy: 0.83 ± 0.03 eV

Reactant: CN[C@H]1C[C@@H](S)C[Si@@H]1C
Product: C/N=C/[Si@@H](C)C[C@@H](C)S
Reaction energy: 0.34 ± 0.03 eV

Reactant: C#CN[C@H](C)[C@H](C)CC
Product: C[C@H]1[C@@H](C)N[C]C[C@H]1C
Reaction energy: -0.30 ± 0.03 eV

Reactant: C#CN[C@H](C)[C@H](C)CC
Product: C=C=N[C@H](C)[C@H](C)CC
Reaction energy: -0.70 ± 0.03 eV

Reactant: CC(C)=C(Cl)Br.N/C(=C/F)CS
Product: C=C(C)[C@](Cl)(Br)[C@@](N)(CF)CS
Reaction energy: -0.76 ± 0.04 eV

Reactant: C[C@H]1/C(=N\N)C[C@@H](O)N1CN
Product: CC(NCN)/C(CC=O)=N\N
Reaction energy: 0.42 ± 0.03 eV

Reactant: C[C@H]1/C(=N\N)C[C@@H](O)N1CN
Product: C.N=NC1=CN(CN)C(O)C1
Reaction energy: 0.79 ± 0.03 eV

Reactant: C[C@H]1/C(=N\N)C[C@@H](O)N1CN
Product: C/C(=N/N)C(C)N(C=O)CN
Reaction energy: -0.28 ± 0.03 eV

Reactant: C[C@H]1/C(=N\N)C[C@@H](O)N1CN
Product: CCN(CN)C(O)CC#[N+][NH-]
Reaction energy: 1.89 ± 0.03 eV

Reactant: O[C@H]1C2=C(Cl)CCC[C@@H]21
Product: O=CC1C=C(Cl)CCC1
Reaction energy: -1.71 ± 0.03 eV

Reactant: O[C@H]1C2=C(Cl)CCC[C@@H]21
Product: O/C=C1\C=CCCC1Cl
Reaction energy: -1.61 ± 0.03 eV

Reactant: O[C@H]1C2=C(Cl)CCC[C@@H]21
Product: C=C.C=C(Cl)C1=CC1O
Reaction energy: 1.90 ± 0.03 eV

Reactant: NN1ON2N[C@H]2[C@H]1OO[SiH3]
Product: N=N[C@H](OO[SiH3])[C@@H]1NN1O
Reaction energy: -0.72 ± 0.03 eV

Reactant: NN1ON2N[C@H]2[C@H]1OO[SiH3]
Product: NN(O)C(OO[SiH3])C1N=N1
Reaction energy: -0.99 ± 0.03 eV